Calculated reactions, lowest barriers found (gas phase, no zero-point energy; reactants and products apart; ±0.8 kcal/mol)

Reactant: COC(=C=CN)COC(N)=O
Product: COC1(/C=C/N)COC(=N)O1
Barrier: 43 kcal/mol
Reaction energy: -7 kcal/mol

Reactant: COC(=C=CN)COC(N)=O
Product: CO/C(=C/C=N)COC(N)=O
Barrier: 55 kcal/mol
Reaction energy: -13 kcal/mol

Reactant: COC(=C=CN)COC(N)=O
Product: C=O.NCC#CCOC(N)=O
Barrier: 56 kcal/mol
Reaction energy: 20 kcal/mol

Reactant: COC(=C=CN)COC(N)=O
Product: COC(=C=CN)COC(=N)O
Barrier: 59 kcal/mol
Reaction energy: 21 kcal/mol

Reactant: COC(=C=CN)COC(N)=O
Product: COC(=C=CN)CO.N=C=O
Barrier: 63 kcal/mol
Reaction energy: 24 kcal/mol

Reactant: COC(=C=CN)COC(N)=O
Product: CO.NC=C=C=COC(N)=O
Barrier: 83 kcal/mol
Reaction energy: 29 kcal/mol

* * *

Reactant: C#CC(O)NN.FCC12C=C1N2
Product: C=C([C@@H]1C2=N[C@@]21CF)[C@H](O)NN
Barrier: 21 kcal/mol
Reaction energy: -49 kcal/mol

Reactant: C#CC(O)NN.FCC12C=C1N2
Product: C#C[C@@H](NN)O[C@H]1C=C(CF)N1
Barrier: 24 kcal/mol
Reaction energy: -63 kcal/mol